Reactions found by calculation (gas phase, no zero-point energy; reactants and products apart; closed-shell steps only; machine-learned potential)

C[C@@H]1N[C@@:1]12C=C[CH2:2]2 → CC1N/[C:1]1=C/C=[CH2:2] (ring opening): broken C1–C2; activation energy 37.1 ± 0.6 kcal/mol, ΔE = -3.1 ± 0.5 kcal/mol

C1=[CH:4]C[C@:3]12N[C@H:2]2[CH3:1] → C1=[C:3](N[CH:2]=[CH2:1])C[CH2:4]1 (rearrangement): broken C1–H5, C2–C3; formed C4–H5; activation energy 60.1 ± 0.5 kcal/mol, ΔE = -13.8 ± 0.5 kcal/mol

C[C@H]1[C@@]2(C[CH:3]=[CH:2]2)[NH:1]1 → C[C@H]1[C@]23C[CH2:3][C@H:2]2[N:1]13 (rearrangement): broken N1–H4; formed N1–C2, C3–H4; activation energy 83.5 ± 0.5 kcal/mol, ΔE = 19.2 ± 0.5 kcal/mol

C[C@@H]1[NH:1][C@@:2]12C=C[CH2:3]2 → CC1[N:1]=[C:2]1/C=C\[CH3:3] (rearrangement): broken N1–H4, C2–C3; formed C3–H4; activation energy 85.9 ± 0.5 kcal/mol, ΔE = -9.2 ± 0.5 kcal/mol

CC(=C=[N:2][O:3]C)[NH:1]C → C/C(C#[N:2])=[N:1]\C.C[OH:3] (loss of methanol): broken N1–H4, N2–O3; formed O3–H4; activation energy 19.9 ± 0.6 kcal/mol, ΔE = -41.8 ± 0.6 kcal/mol

N[C:1]1([Cl:2])CC(=O)C(=O)[CH2:3]1 → N[C:1]1=[CH:3]C(=O)C(=O)C1.[ClH:2] (loss of hydrogen chloride): broken C1–Cl2, C3–H4; formed Cl2–H4; activation energy 26.9 ± 0.7 kcal/mol, ΔE = 6.0 ± 0.6 kcal/mol

O=C1C[C:2]([NH2:1])([Cl:3])CC1=O → O=C1C[C:2](=[NH:1])CC1=O.[ClH:3] (loss of hydrogen chloride): broken N1–H4, C2–Cl3; formed Cl3–H4; activation energy 28.1 ± 0.7 kcal/mol, ΔE = 19.0 ± 0.6 kcal/mol

O=C1C[C:2](Cl)([NH2:1])[CH2:3]C1=[O:4] → O=C(C[C:2](Cl)=[NH:1])C(=[CH2:3])[OH:4] (rearrangement): broken N1–H5, C2–C3; formed O4–H5; activation energy 52.6 ± 0.6 kcal/mol, ΔE = 15.4 ± 0.6 kcal/mol

O=C1C[C:2](Cl)([NH2:1])[CH2:3]C1=O → O=C1C[C:2](Cl)=[CH:3]C1=O.[NH3:1] (loss of ammonia): broken N1–C2, C3–H4; formed N1–H4; activation energy 58.8 ± 0.7 kcal/mol, ΔE = 16.4 ± 0.6 kcal/mol

NC1(Cl)CC(=O)C(=[O:2])[CH2:1]1 → NC1(Cl)CC(=O)C([OH:2])=[CH:1]1 ([1,3] hydrogen shift): broken C1–H3; formed O2–H3; activation energy 76.7 ± 0.7 kcal/mol, ΔE = 0.9 ± 0.6 kcal/mol

NC1(Cl)C[C:1](=O)[C:2](=O)[CH2:3]1 → NC(Cl)(C[CH:1]=O)[CH:3]=[C:2]=O (rearrangement): broken C1–C2, C3–H4; formed C1–H4; activation energy 81.7 ± 0.7 kcal/mol, ΔE = 21.7 ± 0.6 kcal/mol

C[CH:3](N)/C(F)=N\[O:2][CH3:1] → C/[C:3](N)=C(/F)N=[O:2].[CH4:1] (loss of methane): broken C1–O2, C3–H4; formed C1–H4; activation energy 76.9 ± 0.6 kcal/mol, ΔE = 12.9 ± 0.6 kcal/mol

C[C@@H:2]1C[C@H:1]1[CH+]c1ccc(F)c[cH:3]1 → C[C@@H:2]1C[CH:1]=CC2=C[CH+]C(F)=C[C@H:3]21 ([1,4] shift of a group): broken C1–C2; formed C2–C3; activation energy 57.5 ± 0.9 kcal/mol, ΔE = -2.7 ± 0.8 kcal/mol

C[C@@H:2]1C[C@H:1]1[CH+]c1ccc(F)c[cH:3]1 → C[CH2:2]C[CH:1]1[CH+]C2=[C:3]1C=C(F)C=C2 (rearrangement): broken C1–C2, C3–H4; formed C1–C3, C2–H4; activation energy 91.5 ± 2.2 kcal/mol, ΔE = 24.0 ± 0.8 kcal/mol

C[C@@H:1]1C=C(S)[C@@H:2]1/C=C/C=S → C/[CH:1]=C/C(S)=[CH:2]\C=C\C=S (ring opening): broken C1–C2; activation energy 27.7 ± 0.7 kcal/mol, ΔE = -13.9 ± 0.7 kcal/mol

C[C@@H]1C=[C:1]([SH:2])[C@@H:3]1/C=[CH:4]/C=S → CC(C=[C:1]=[S:2])/[CH:3]=C/[CH2:4]C=S (rearrangement): broken C1–C3, S2–H5; formed C4–H5; activation energy 33.1 ± 0.7 kcal/mol, ΔE = 2.9 ± 0.7 kcal/mol

C[C@@H]1C=[C:1]([SH:2])[C@@H:3]1/C=[CH:4]/C=S → CC(C=[C:1]=[S:2])/[CH:3]=C\[CH2:4]C=S (rearrangement): broken C1–C3, S2–H5; formed C4–H5; activation energy 46.8 ± 0.7 kcal/mol, ΔE = 3.2 ± 0.7 kcal/mol

C[C@@H]1C=[C:1](S)[C@@H:2]1/C=C/C=[S:3] → CC1/C=[C:1](/S)[S:3]/C=C\C=[CH:2]\1 ([1,5] shift of a group): broken C1–C2; formed C1–S3; activation energy 56.5 ± 2.1 kcal/mol, ΔE = 1.5 ± 0.7 kcal/mol

C[C@@H]1C=[C:1]([SH:2])[C@@H:3]1/C=C/C=S → CC(C=[C:1]=[S:2])[CH2:3]/C=C/C=S (rearrangement): broken C1–C3, S2–H4; formed C3–H4; activation energy 68.3 ± 0.7 kcal/mol, ΔE = -3.4 ± 0.7 kcal/mol

CC[CH:1]1N=CN=[C:2]1N=O → CC[C:1]1=NC=N[CH:2]1N=O ([1,5] hydrogen shift): broken C1–H3; formed C2–H3; activation energy 26.8 ± 2.1 kcal/mol, ΔE = -1.5 ± 2.1 kcal/mol

CC[CH:1]1C(N=O)=NC=[N:2]1 → CC[c:1]1c(N=O)nc[nH:2]1 ([1,5] hydrogen shift): broken C1–H3; formed N2–H3; activation energy 33.7 ± 2.1 kcal/mol, ΔE = -22.2 ± 2.1 kcal/mol

C[CH2:1][CH:2]1N=CN=[C:3]1N=O → C[CH2:1][C:3]1(N=O)N=CN=[CH:2]1 ([1,5] shift of a group): broken C1–C2; formed C1–C3; activation energy 37.5 ± 2.1 kcal/mol, ΔE = 1.1 ± 2.1 kcal/mol

C[CH2:1][CH:2]1C(N=O)=NC=[N:3]1 → C[CH2:1][n:3]1cnc(N=O)[cH:2]1 ([1,5] shift of a group): broken C1–C2; formed C1–N3; activation energy 48.8 ± 2.1 kcal/mol, ΔE = -16.1 ± 2.1 kcal/mol

C1SC[CH:4]=C1[SH:3].C1[C:1]2=[C:2]1C2 → C1SC[C@@H:4]([C@@:1]23C[C@@H:2]2C3)C1=[S:3] (addition): broken S3–H5; formed C1–C4, C2–H5; activation energy -1.9 ± 0.7 kcal/mol, ΔE = -81.0 ± 0.7 kcal/mol

C1[C:1]2=[C:2]1C2.SC1=[CH:3]CS[CH2:4]1 → SC1=[CH:4]SC[C@H:3]1[C@@:2]12C[C@@H:1]1C2 (addition): broken C4–H5; formed C1–H5, C2–C3; activation energy 2.6 ± 0.7 kcal/mol, ΔE = -80.7 ± 0.7 kcal/mol